Computed reactant, transition state and product (gas phase, no zero-point energy; from a machine-learned potential, ±0.5 kcal/mol)

NC1(O)CCC1=S → [NH2+]=C(O)C1([S-])CC1 ([1,2] shift of a group)

Reactant (Å):
N 0.414 -1.483 0.486
C 0.509 -0.214 -0.184
O 1.737 0.057 -0.799
C -0.736 0.038 -1.063
C -1.395 0.780 0.136
C -0.020 0.872 0.752
S 0.757 1.847 1.763
H 1.095 -1.532 1.234
H 0.617 -2.228 -0.170
H 2.302 0.470 -0.134
H -0.492 0.715 -1.876
H -1.243 -0.848 -1.433
H -1.902 1.724 -0.047
H -2.034 0.122 0.722

Transition state (Å), 26.0 kcal/mol above it:
N 1.460 -1.319 0.202
C 0.763 -0.236 -0.176
O 1.183 0.251 -1.372
C -1.271 -0.243 -0.458
C -1.154 1.166 0.033
C -0.025 0.506 0.772
S -0.057 0.108 2.399
H 1.429 -1.515 1.193
H 2.269 -1.570 -0.334
H 0.824 1.134 -1.495
H -1.174 -0.457 -1.514
H -1.813 -0.939 0.161
H -0.907 1.902 -0.729
H -1.918 1.534 0.705

Product (Å), at 10.5 kcal/mol:
N 1.933 -0.842 0.348
C 0.937 -0.293 -0.266
O 1.098 -0.005 -1.547
C -1.570 -0.127 -0.315
C -1.047 1.212 0.056
C -0.278 -0.035 0.500
S -0.207 -0.529 2.201
H 1.693 -1.021 1.350
H 2.803 -1.043 -0.114
H 0.295 0.402 -1.888
H -1.523 -0.445 -1.351
H -2.393 -0.534 0.250
H -0.627 1.848 -0.715
H -1.506 1.735 0.879

Bond lengths, start to saddle to product (Å; atoms in order): C2–C4 1.54, 2.05, 2.51; C4–C6 2.12, 1.90, 1.53